Easiest reactions found, calculated (electronic energies, gas phase; reactants and products apart; closed-shell steps only)

Reactant: CC(=O)C(=C=O)C(C)S
Product: C[C@@H]1S[C@](C)(O)C1=C=O
Barrier: 196 ± 3 kJ/mol
Reaction energy: 61 ± 3 kJ/mol

Reactant: CC(=O)C(=C=O)C(C)S
Product: CC(=O)[C@@H]1C(=O)S[C@@H]1C
Barrier: 199 ± 3 kJ/mol
Reaction energy: -46 ± 3 kJ/mol

Reactant: CC(=O)C(=C=O)C(C)S
Product: CC(=O)[C@@H]1S[C@H]1C.[C-]#[O+]
Barrier: 224 ± 3 kJ/mol
Reaction energy: 8 ± 3 kJ/mol

Reactant: CC(=O)C(=C=O)C(C)S
Product: CC(=O)[C@@H]1S[C@@H]1C.[C-]#[O+]
Barrier: 238 ± 3 kJ/mol
Reaction energy: 19 ± 3 kJ/mol

Reactant: CC(=O)C(=C=O)C(C)S
Product: CC(S)/C(C=O)=C1/CO1
Barrier: 278 ± 3 kJ/mol
Reaction energy: 150 ± 3 kJ/mol

Reactant: CC(=O)C(=C=O)C(C)S
Product: C=C(O)C(=C=O)C(C)S
Barrier: 280 ± 3 kJ/mol
Reaction energy: 68 ± 3 kJ/mol

Reactant: CC(=O)C(=C=O)C(C)S
Product: C=C=O.CC(S)C#CO
Barrier: 326 ± 3 kJ/mol
Reaction energy: 277 ± 3 kJ/mol

Reactant: CC(=O)C(=C=O)C(C)S
Product: CC(=O)[C@@H]1C(=O)C[C@@H]1S
Barrier: 337 ± 3 kJ/mol
Reaction energy: 21 ± 3 kJ/mol

Reactant: C[C@@H]1ONC[C@H]1C=S
Product: C=CONC/C=C/S
Barrier: 197 ± 2 kJ/mol
Reaction energy: 83 ± 2 kJ/mol

Reactant: C[C@@H]1ONC[C@H]1C=S
Product: C[C@@H]1ON[C@H]2SC[C@@H]12
Barrier: 225 ± 2 kJ/mol
Reaction energy: -17 ± 2 kJ/mol

Reactant: C[C@@H]1ONC[C@H]1C=S
Product: CC1ONC/C1=C/S
Barrier: 264 ± 2 kJ/mol
Reaction energy: 0 ± 2 kJ/mol

Reactant: C[C@@H]1ONC[C@H]1C=S
Product: C=CC(C=S)CNO
Barrier: 290 ± 2 kJ/mol
Reaction energy: 54 ± 2 kJ/mol

Reactant: N[C@@H]1OC=C=C[C@H]1Cl
Product: N=CC(Cl)C=C=CO
Barrier: 117 ± 3 kJ/mol
Reaction energy: -53 ± 2 kJ/mol

Reactant: N[C@@H]1OC=C=C[C@H]1Cl
Product: C#CC=O.N/C=C/Cl
Barrier: 129 ± 2 kJ/mol
Reaction energy: 34 ± 2 kJ/mol

Reactant: N[C@@H]1OC=C=C[C@H]1Cl
Product: C#C/C=C\Cl.NC=O
Barrier: 147 ± 2 kJ/mol
Reaction energy: -63 ± 2 kJ/mol

Reactant: N[C@@H]1OC=C=C[C@H]1Cl
Product: C=C=CC(Cl)C(N)=O
Barrier: 233 ± 2 kJ/mol
Reaction energy: -174 ± 2 kJ/mol

Reactant: CCC(C=N)(OC=O)SC
Product: C=S.CC/C(=C\N)OC=O
Barrier: 175 ± 3 kJ/mol
Reaction energy: 122 ± 3 kJ/mol

Reactant: CCC(C=N)(OC=O)SC
Product: CCC(=C=N)SC.O=CO
Barrier: 205 ± 3 kJ/mol
Reaction energy: 78 ± 3 kJ/mol

Reactant: CCC(C=N)(OC=O)SC
Product: C/C=C(\C=N)SC.O=CO
Barrier: 218 ± 3 kJ/mol
Reaction energy: 43 ± 3 kJ/mol

Reactant: C=C1N[C@@]1(C)[C@@H](C)C(O)O
Product: C[C@@H](C(O)O)[C@@]1(C)CC1=N
Barrier: 156 ± 9 kJ/mol
Reaction energy: -18 ± 3 kJ/mol

Reactant: C=C1N[C@@]1(C)[C@@H](C)C(O)O
Product: C=[C-]/[NH+]=C(/C)C(C)C(O)O
Barrier: 218 ± 3 kJ/mol
Reaction energy: 133 ± 3 kJ/mol

Reactant: BCC[C@@]1(O)O[C@]1(C)F
Product: CC(O)(F)C1=[O+][BH2-]CC1
Barrier: 106 ± 3 kJ/mol
Reaction energy: -123 ± 3 kJ/mol

Reactant: BCC[C@@]1(O)O[C@]1(C)F
Product: BCCC(=O)C(C)(O)F
Barrier: 112 ± 3 kJ/mol
Reaction energy: -80 ± 3 kJ/mol

Reactant: C=C1OCNC1(C)NC
Product: C=NC(C)(NC)C(=C)O
Barrier: 188 ± 3 kJ/mol
Reaction energy: 37 ± 3 kJ/mol

Reactant: C=C1OCNC1(C)NC
Product: C=NC(C)(NC)C(C)=O
Barrier: 188 ± 3 kJ/mol
Reaction energy: -8 ± 3 kJ/mol

Reactant: C=C1OCNC1(C)NC
Product: C=C1OCN=C1C.CN
Barrier: 209 ± 3 kJ/mol
Reaction energy: 26 ± 3 kJ/mol

Reactant: C=C1OCNC1(C)NC
Product: CN1[C@]2(C)NCO[C@]12C
Barrier: 272 ± 3 kJ/mol
Reaction energy: 54 ± 3 kJ/mol

Reactant: C=C1OCNC1(C)NC
Product: C=COCNC(=C)NC
Barrier: 299 ± 3 kJ/mol
Reaction energy: 77 ± 3 kJ/mol

Reactant: C=C1OCNC1(C)NC
Product: CN/C(C)=C(/C)OC=N
Barrier: 321 ± 9 kJ/mol
Reaction energy: 7 ± 3 kJ/mol

Reactant: C=C1OCNC1(C)NC
Product: CN[C@@]12C[C@]1(C)OCN2
Barrier: 347 ± 3 kJ/mol
Reaction energy: 51 ± 3 kJ/mol

Reactant: C=C1OCNC1(C)NC
Product: C=COCN/C(C)=N\C
Barrier: 350 ± 3 kJ/mol
Reaction energy: 44 ± 3 kJ/mol

Reactant: C=C=C/N=C/N
Product: C=C/C=N\[C]N
Barrier: 164 ± 2 kJ/mol
Reaction energy: 45 ± 2 kJ/mol

Reactant: C=C=C/N=C/N
Product: C=C=CNC=N
Barrier: 197 ± 2 kJ/mol
Reaction energy: 3 ± 2 kJ/mol

Reactant: C=C=C/N=C/N
Product: C=C[C]/N=C\N
Barrier: 258 ± 2 kJ/mol
Reaction energy: 99 ± 2 kJ/mol

Reactant: C[C@@H]1O[C@@H]2C[C@@]1(C)[C@@H](C)O2
Product: C=C[C@@]1(C)C[C@@H](O)O[C@@H]1C
Barrier: 281 ± 2 kJ/mol
Reaction energy: 27 ± 2 kJ/mol

Reactant: C[C@@H]1O[C@@H]2C[C@@]1(C)[C@@H](C)O2
Product: C[C@@H]1OC=C[C@@]1(C)[C@@H](C)O
Barrier: 309 ± 2 kJ/mol
Reaction energy: 43 ± 2 kJ/mol

Reactant: C[C@@H]1O[C@@H]2C[C@@]1(C)[C@@H](C)O2
Product: C=C1[C@H](C)O[C@H](C)O[C@@H]1C
Barrier: 398 ± 9 kJ/mol
Reaction energy: 45 ± 2 kJ/mol

Reactant: C/C(Cl)=N\C=N\O
Product: C/C(Cl)=N\C#N.O
Barrier: 256 ± 2 kJ/mol
Reaction energy: -111 ± 2 kJ/mol

Reactant: C/C(Cl)=N\C=N\O
Product: ON1C=NC(Cl)C1
Barrier: 309 ± 9 kJ/mol
Reaction energy: -9 ± 2 kJ/mol

Reactant: C/C(Cl)=N\C=N\O
Product: C/C(Cl)=N\CN=O
Barrier: 324 ± 2 kJ/mol
Reaction energy: 81 ± 2 kJ/mol

Reactant: N/N=C1/CC(=S)CO1
Product: C=C([S-])CC(=O)N=[NH2+]
Barrier: 200 ± 9 kJ/mol
Reaction energy: 128 ± 9 kJ/mol

Reactant: N/N=C1/CC(=S)CO1
Product: NN=C=CC(=S)CO
Barrier: 310 ± 2 kJ/mol
Reaction energy: 97 ± 2 kJ/mol

Reactant: C#CC(S)CC.NC1(Cl)C=CC1
Product: CCC(S)=C=C[C@H]1C[C@](N)(Cl)C1
Barrier: 138 ± 4 kJ/mol
Reaction energy: -148 ± 4 kJ/mol

Reactant: C#CC(S)CC.NC1(Cl)C=CC1
Product: C#C[C@@H](CC)S[C@H]1C[C@](N)(Cl)C1
Barrier: 206 ± 4 kJ/mol
Reaction energy: -127 ± 4 kJ/mol